Easiest reactions found, calculated (gas phase, electronic energies)

{"reactant": "C[C@@H]1[C@@H](O)OCN(S)[C@@]1(F)Cl", "reactions_kcal_mol": [{"product": "C[C@H](C=O)[C@](F)(Cl)N(S)CO", "reaction_energy": 9, "barrier": 48, "error": 1}, {"product": "CCC(F)(Cl)N(S)COC=O", "reaction_energy": -1, "barrier": 86, "error": 1}, {"product": "CO[C@H](O)[C@@H](C)[C@](F)(Cl)N=S", "reaction_energy": 35, "barrier": 113, "error": 2}]}